Calculated start, saddle point and product (gas phase, electronic energies; from a machine-learned potential, ±0.5 kcal/mol)

C=C1BCCNC1 → C=C1[BH2-]CC=[NH+]C1 (hydrogen shift)

17
reactant, positions in Å
C 0.1 -2.4 -0.5
C 0.3 -1.1 -0.3
B -0.2 -0.0 -1.3
C -0.2 1.5 -0.8
C -0.6 1.4 0.7
N 0.2 0.6 1.5
C 1.0 -0.5 0.9
H 0.4 -3.1 0.2
H -0.4 -2.7 -1.4
H -0.6 -0.3 -2.4
H -0.7 2.2 -1.4
H 0.9 1.8 -0.8
H -1.7 1.1 0.7
H -0.6 2.5 1.1
H -0.4 0.2 2.3
H 1.9 -0.1 0.6
H 1.1 -1.3 1.6

17
transition state, 18.0 kcal/mol above the reactant
C 0.3 -2.3 -0.6
C 0.2 -1.0 -0.2
B -0.7 0.1 -0.9
C 0.1 1.6 -0.8
C -0.5 1.4 0.5
N 0.1 0.7 1.5
C 0.9 -0.5 1.0
H 0.9 -3.0 0.0
H -0.2 -2.7 -1.4
H -1.4 0.0 -1.9
H -0.2 2.4 -1.4
H 1.2 1.4 -0.8
H -1.6 0.4 -0.0
H -1.3 2.1 0.8
H -0.5 0.5 2.3
H 1.9 -0.1 0.7
H 1.0 -1.2 1.8

17
product, 10.2 kcal/mol relative to the reactant
C 0.3 -2.3 -0.5
C 0.1 -1.0 -0.2
B -0.8 0.0 -1.0
C 0.0 1.6 -0.7
C -0.3 1.6 0.7
N 0.2 0.7 1.5
C 0.9 -0.4 1.0
H 0.9 -3.0 0.1
H -0.2 -2.8 -1.3
H -0.9 -0.0 -2.2
H -0.4 2.4 -1.3
H 1.1 1.3 -0.9
H -1.9 0.1 -0.5
H -1.1 2.2 1.0
H -0.3 0.6 2.4
H 1.9 -0.1 0.6
H 1.1 -1.2 1.8

Changing bonds at start, saddle and product (Å; atoms numbered as listed): C5–H13 1.10, 1.61, 2.45; B3–H13 2.74, 1.29, 1.21